Calculated reactions (gas phase, electronic energies; reactants and products apart; closed-shell steps only; machine-learned potential)

CC(C)(C)CC(=O)OC(=O)[CH3:1].[CH:2]#[N:3]>>CC(C)(C)CC(=O)OC(=O)[CH2:1][CH:2]=[NH:3]
broken C1–H4; formed C1–C2, H4–N3
barrier 93.9 ± 0.9 kcal/mol   reaction energy -5.6 ± 0.9 kcal/mol

---

CC(=O)OC(=O)C[c:1]1cc[cH:2]o1.[SiH4:3]>>CC(=O)OC(=O)C[C@@H:1]1C=C[C@@H:2]([SiH3:3])O1
broken Si3–H4; formed C1–H4, C2–Si3
barrier 40.0 ± 1.0 kcal/mol   reaction energy -5.0 ± 0.9 kcal/mol

CC(=O)OC(=O)C[c:1]1cc[cH:2]o1.[SiH4:3]>>CC(=O)OC(=O)C[C:1]1([SiH3:3])C=C[CH2:2]O1
broken Si3–H4; formed C1–Si3, C2–H4
barrier 41.8 ± 1.0 kcal/mol   reaction energy -4.2 ± 0.9 kcal/mol

C[C:1](OC(=O)Cc1ccco1)=[O:2].[SiH4:3]>>C[CH:1](OC(=O)Cc1ccco1)[O:2][SiH3:3]
broken Si3–H4; formed C1–H4, O2–Si3
barrier 42.9 ± 0.9 kcal/mol   reaction energy -34.0 ± 0.9 kcal/mol

---

CC[C:1](OC(C)=O)=[O:2].[SH2:3]>>CC[C:1](OC(C)=O)([OH:2])[SH:3]
broken S3–H4; formed C1–S3, O2–H4
barrier 38.9 ± 0.6 kcal/mol   reaction energy -6.0 ± 0.6 kcal/mol

---

CCN1C[C:1]1([SH:2])[O:3]C>>CCN1C[C:1]1=[S:2].C[OH:3]
broken C1–O3, S2–H4; formed O3–H4
barrier 36.8 ± 0.6 kcal/mol   reaction energy 16.0 ± 0.6 kcal/mol

CC[N:1]1C[C:2]1(OC)[SH:3]>>CC[NH:1]C[C:2](OC)=[S:3]
broken N1–C2, S3–H4; formed N1–H4
barrier 50.5 ± 2.1 kcal/mol   reaction energy -24.3 ± 0.6 kcal/mol

CCN1[CH2:1][C:2]1(OC)[SH:3]>>CCN([CH3:1])[C:2](OC)=[S:3]
broken C1–C2, S3–H4; formed C1–H4
barrier 56.1 ± 0.6 kcal/mol   reaction energy -35.5 ± 0.6 kcal/mol

CC[N:1]1[CH2:2][C:3]1(OC)[SH:4]>>CC/[N:1]=[C:3](/OC)[CH2:2][SH:4]
broken N1–C2, C3–S4; formed C2–S4
barrier 63.4 ± 2.1 kcal/mol   reaction energy -26.0 ± 0.6 kcal/mol

CC[N:1]1C[C:2]1(S)[O:3][CH3:4]>>CC[N:1](C[C:2](S)=[O:3])[CH3:4]
broken N1–C2, O3–C4; formed N1–C4
barrier 70.5 ± 0.6 kcal/mol   reaction energy -32.7 ± 0.6 kcal/mol

CCN1[CH2:1][C:2]1(S)[O:3]C>>CCN1[CH:1]=[C:2]1S.C[OH:3]
broken C1–H4, C2–O3; formed O3–H4
barrier 84.4 ± 0.6 kcal/mol   reaction energy 57.0 ± 0.6 kcal/mol

---

C[CH:1]1CN[S:2][S:3][CH2:4]1>>C[C:1](CN[SH:2]=[S:3])=[CH2:4]
broken C1–H5, S3–C4; formed S2–H5
barrier 55.1 ± 0.5 kcal/mol   reaction energy 33.0 ± 0.5 kcal/mol

CC1C[NH:1][S:2][S:3]C1>>CC(C[N:1]=[S:2])C[SH:3]
broken N1–H4, S2–S3; formed S3–H4
barrier 65.2 ± 0.5 kcal/mol   reaction energy 36.3 ± 2.1 kcal/mol

CC1CN[S:1][S:2][CH2:3]1>>C[C@H]1CN[S:1][C@H:3]1[SH:2]
broken S1–S2, C3–H4; formed S1–C3, S2–H4
barrier 79.3 ± 2.1 kcal/mol   reaction energy 10.3 ± 0.5 kcal/mol

C[CH:1]1CNS[S:2][CH2:3]1>>C[C:1]1([CH3:3])CNS[S:2]1
broken C1–H4, S2–C3; formed C1–S2, C3–H4
barrier 84.6 ± 2.1 kcal/mol   reaction energy 2.5 ± 0.5 kcal/mol

C[CH:1]1CSS[NH:3][CH2:2]1>>C[CH2:1]CSS[N:3]=[CH2:2]
broken C1–C2, N3–H4; formed C1–H4
barrier 103.2 ± 0.5 kcal/mol   reaction energy 16.2 ± 0.5 kcal/mol

---

C/C(=C/C=[CH2:1])[CH:2](C)CO>>CC(/C=C\[CH3:1])=[C:2](\C)CO
broken C2–H3; formed C1–H3
barrier 42.2 ± 0.4 kcal/mol   reaction energy 2.6 ± 0.4 kcal/mol

C/C(=C/C=[CH2:1])[CH:2](C)[CH2:3]O>>CC(/C=C\[CH2:1][CH2:3]O)=[CH:2]/C
broken C2–C3; formed C1–C3
barrier 73.5 ± 0.4 kcal/mol   reaction energy 3.0 ± 0.4 kcal/mol

C=C/C=C(/C)[CH:1](C)[CH2:2][OH:3]>>C=C/C=C(/C)[C:1](C)=[CH2:2].[OH2:3]
broken C1–H4, C2–O3; formed O3–H4
barrier 75.8 ± 0.4 kcal/mol   reaction energy 10.1 ± 0.4 kcal/mol

C=C/[CH:1]=[C:2](/C)C(C)C[OH:3]>>C=C[CH2:1][C@:2]1(C)[C@H](C)C[O:3]1
broken O3–H4; formed C1–H4, C2–O3
barrier 77.5 ± 0.4 kcal/mol   reaction energy 10.6 ± 0.4 kcal/mol

C=C/[CH:1]=[C:2](/C)C(C)C[OH:3]>>C=C[C@@H:1]1[C@H:2](C)[C@H](C)C[O:3]1
broken O3–H4; formed C1–O3, C2–H4
barrier 83.2 ± 0.4 kcal/mol   reaction energy -3.6 ± 0.4 kcal/mol

C/C(=C/[CH:2]=[CH2:1])C(C)[CH2:3]O>>CC1=C[CH2:2][CH2:1][C@H:3](O)[C@H]1C
broken C3–H4; formed C1–C3, C2–H4
barrier 96.7 ± 0.5 kcal/mol   reaction energy -20.3 ± 0.4 kcal/mol

---

C[P:4](C)(C)=[CH2:3].Fc1ccc([CH2:1][F:2])cc1>>C[P:4](C)(C)([F:2])[CH2:3][CH2:1]c1ccc(F)cc1
broken C1–F2; formed C1–C3, F2–P4
barrier 46.9 ± 1.0 kcal/mol   reaction energy -49.5 ± 1.0 kcal/mol

---

CC(=O)[O:2][C:1](C)=O.O[OH:3]>>CC(=O)[OH:2].C[C:1](=O)[O:3]O
broken C1–O2, O3–H4; formed C1–O3, O2–H4
barrier 22.0 ± 0.4 kcal/mol   reaction energy -16.4 ± 0.4 kcal/mol

---

N=NCO[C:4]#[CH:3].OCC([NH2:1])=[O:2]>>N=NCO[C:4]([O:2]C(CO)=[NH:1])=[CH2:3]
broken N1–H5; formed O2–C4, H5–C3
barrier 29.9 ± 0.8 kcal/mol   reaction energy -25.6 ± 0.8 kcal/mol

N=NCO[C:4]#[CH:3].OCC([NH2:1])=[O:2]>>N=NCO/[CH:4]=[CH:3]/[O:2]C(CO)=[NH:1]
broken N1–H5; formed O2–C3, H5–C4
barrier 36.9 ± 0.8 kcal/mol   reaction energy -19.7 ± 0.8 kcal/mol

N=NCO[C:4]#[CH:3].O=[C:2](CO)[NH2:1]>>N=NCO/[C:4]([NH2:1])=[CH:3]/[C:2](=O)CO
broken N1–C2; formed N1–C4, C2–C3
barrier 50.0 ± 0.8 kcal/mol   reaction energy -44.9 ± 0.8 kcal/mol

---

C[O:1][CH2:2]/C(Cl)=C\[SH:3]>>C[OH:1].ClC(C=[S:3])=[CH2:2]
broken O1–C2, S3–H4; formed O1–H4
barrier 28.8 ± 0.5 kcal/mol   reaction energy 13.3 ± 0.5 kcal/mol

S/[CH:4]=C(/Cl)[CH2:3][O:2][CH3:1]>>S[CH2:4]C(Cl)=[CH2:3].[CH2:1]=[O:2]
broken C1–H5, O2–C3; formed C4–H5
barrier 52.1 ± 0.5 kcal/mol   reaction energy 9.4 ± 0.5 kcal/mol

COC/[C:1](Cl)=C\[SH:2]>>COC[CH:1](Cl)C=[S:2]
broken S2–H3; formed C1–H3
barrier 60.2 ± 0.5 kcal/mol   reaction energy 0.7 ± 0.5 kcal/mol

COC/[C:1]([Cl:2])=[CH:3]\S>>COC[C:1]#[C:3]S.[ClH:2]
broken C1–Cl2, C3–H4; formed Cl2–H4
barrier 75.7 ± 0.5 kcal/mol   reaction energy 31.5 ± 0.5 kcal/mol

CO[CH2:1]/[C:2](=C\S)[Cl:3]>>CO[CH:1]=[C:2]=CS.[ClH:3]
broken C1–H4, C2–Cl3; formed Cl3–H4
barrier 75.9 ± 0.5 kcal/mol   reaction energy 27.9 ± 0.5 kcal/mol

---

C1CC2=C(C1)[CH2:2][O:1]2>>C1CC(=[O:1])C(=[CH2:2])C1
broken O1–C2
barrier 23.0 ± 0.3 kcal/mol   reaction energy -47.2 ± 0.3 kcal/mol

C1C[CH2:2][C:1]2=C1C[O:3]2>>C1C[CH:2]=[C:1]=C1C[OH:3]
broken C1–O3, C2–H4; formed O3–H4
barrier 92.5 ± 0.4 kcal/mol   reaction energy 29.1 ± 0.3 kcal/mol

---

N[C:1](CF)=[O:2].O[BH2:3]>>N[CH:1](CF)[O:2][BH:3]O
broken B3–H4; formed C1–H4, O2–B3
barrier 19.8 ± 0.5 kcal/mol   reaction energy -37.1 ± 0.5 kcal/mol

O=C(CF)[NH2:1].O[BH2:2]>>O=C(CF)[NH:1][BH:2]O.[H:3][H:4]
broken N1–H3, B2–H4; formed N1–B2, H3–H4
barrier 33.7 ± 0.5 kcal/mol   reaction energy -24.0 ± 0.5 kcal/mol

NC(=O)[CH2:1][F:2].O[BH2:3]>>NC(=O)[CH3:1].O[BH:3][F:2]
broken C1–F2, B3–H4; formed C1–H4, F2–B3
barrier 51.5 ± 0.6 kcal/mol   reaction energy -57.1 ± 0.5 kcal/mol